Isomers by computed energy, kJ/mol (gas phase, electronic energies; best shapes found; from a machine-learned potential)

ONCNC(=S)C#CF < O=NCNC(S)=C=CF < FC#CC1(S)NCNO1 < ONC/N=C(/S)C#CF
0, 14 ± 3, 38 ± 3, 45 ± 3

---

N#CCC(=O)CC(=O)N=[N+]=[N-] < N#CCC(=O)Cc1nnno1 < C=C(N=[N+]=[N-])OC(=O)CC#N < N#CCC(=O)C/N=N\N=C=O
0, 62 ± 3, 74 ± 3, 83 ± 3

---

C[C@H]1[C@H](Br)C(C=O)=C[C@@H]1F < C/C(=C\Br)C(F)/C=C/C=O < C[C@H]1[C@H](Br)OC=C=C[C@@H]1F
0, 76 ± 3, 205 ± 3

---

CS(=O)(=O)OCC1(O)COC(=O)C1 < CC(=O)OCC(=O)COS(C)(=O)=O < CC(=O)O/C=C(/O)COS(C)(=O)=O < C=C1OCC(O)(COS(C)(=O)=O)O1 < CC(=O)OCS1(C)(=O)OCC(=O)O1 < C=S(=O)(O)OCC(=O)COC(C)=O
0, 31 ± 4, 71 ± 4, 104 ± 4, 194 ± 4, 232 ± 4

---

CCCC(=O)Cc1ccncc1 < CCC/C(O)=C\c1ccncc1 < CC/C=C(\O)Cc1ccncc1
0, 36 ± 4, 44 ± 4

---

CC(=O)CCc1ccco1 < C#CCC(=O)CCC(C)=O < C#CCC1(O)CC=C(C)O1 < C#CCC(=O)CCC(=C)O < CC(=O)CCC1C=C=CO1
0, 116 ± 2, 141 ± 2, 177 ± 2, 299 ± 2